[1,3] hydrogen shift, calculated (electronic energies, gas phase; closed-shell steps only; machine-learned potential, ±3 kJ/mol)

reaction energy in kJ/mol
C=CC(=S)PC(C)(C)C=S → C=C/C(S)=P\C(C)(C)C=S: 13
C=CN(C)C1(S)CC1 → C=C[NH+](C)C1([S-])CC1: 125
C/C=C(/S)S[C@H]1C[C@H]1O → C/C=C(/[S-])[SH+]C1CC1O: 118
CC1=CC(C)=C(N)C1(O)F → CC1=C[C@H](C)[C@]([O-])(F)C1=[NH2+]: 73
CC1(Br)N(O)[SiH2]N1OCN → CC1(Br)N(O)[SiH-]N1[OH+]CN: 249
C=C(O)C(Cl)(CN)ON → CC(=O)C(Cl)(CN)ON: -42
O=C1CCOC(=S)N1 → OC1=CCOC(=S)N1: 87
CC[C@H]1CS[C@](C)(F)CC1=O → CC[C@H]1CS[C@](C)(F)C=C1O: 46
C=C1CC(F)=CC1N → C=C1CC(F)=[C-]C1[NH3+]: 279
CC/C(C)=C(/N)CCN → CC/C(C)=C(/[NH3+])[CH-]CN: 236